Computed reactions, easiest found (gas phase, no zero-point energy; products apart; closed-shell steps only; from a machine-learned potential)

{
  "reactant": "CP(C)[C@H]1O[C@H]1C#N",
  "reactions_kj_mol": [
    {
      "product": "CP(C)CC(=O)C#N",
      "barrier": 231,
      "reaction_energy": -103,
      "error": 9
    },
    {
      "product": "COC(C#N)/C=P/C",
      "barrier": 376,
      "reaction_energy": 14,
      "error": 9
    }
  ]
}


{
  "reactant": "COC(=O)c1cnc[nH]1",
  "reactions_kj_mol": [
    {
      "product": "CO/C(O)=C1\\C=NC=N1",
      "barrier": 133,
      "reaction_energy": 110,
      "error": 3,
      "type": "hydrogen shift"
    },
    {
      "product": "COC(=O)C1=NCN=C1",
      "barrier": 232,
      "reaction_energy": 95,
      "error": 3,
      "type": "[1,5] hydrogen shift"
    },
    {
      "product": "COC(=O)C1C=NC=N1",
      "barrier": 242,
      "reaction_energy": 109,
      "error": 3,
      "type": "[1,5] hydrogen shift"
    }
  ]
}


{
  "reactant": "O/C=C/C1=NCCN1S",
  "reactions_kj_mol": [
    {
      "product": "[OH+]=CCC1=NCCN1[S-]",
      "barrier": 203,
      "reaction_energy": 154,
      "error": 9,
      "type": "[1,4] hydrogen shift"
    },
    {
      "product": "O/C=C/C1=NCC=N1.S",
      "barrier": 222,
      "reaction_energy": 3,
      "error": 3,
      "type": "loss of hydrogen sulfide"
    },
    {
      "product": "O/C=C/C12NCCN1S2",
      "barrier": 227,
      "reaction_energy": 55,
      "error": 3
    },
    {
      "product": "O=CCC1=NCCN1S",
      "barrier": 255,
      "reaction_energy": -27,
      "error": 3,
      "type": "[1,3] hydrogen shift"
    },
    {
      "product": "O=C/C=C1\\NCCN1S",
      "barrier": 281,
      "reaction_energy": -49,
      "error": 3,
      "type": "[1,5] hydrogen shift"
    },
    {
      "product": "C\\C=N/C(/C=C/O)=N/S",
      "barrier": 335,
      "reaction_energy": 39,
      "error": 3
    }
  ]
}


{
  "reactant": "CC/C(C)=C/OC[SiH3]",
  "reactions_kj_mol": [
    {
      "product": "C=[SiH2].CCC(C)C=O",
      "barrier": 219,
      "reaction_energy": 88,
      "error": 2
    },
    {
      "product": "CCC(C)[C]OC[SiH3]",
      "barrier": 263,
      "reaction_energy": 180,
      "error": 2,
      "type": "[1,2] hydrogen shift"
    },
    {
      "product": "C=C(CC)COC[SiH3]",
      "barrier": 309,
      "reaction_energy": 14,
      "error": 9
    }
  ]
}


{
  "reactant": "ClCC1COCCO1",
  "reactions_kj_mol": [
    {
      "product": "C=C1COCCO1.Cl",
      "barrier": 284,
      "reaction_energy": 70,
      "error": 2,
      "type": "loss of hydrogen chloride"
    },
    {
      "product": "OCCOC/C=C\\Cl",
      "barrier": 307,
      "reaction_energy": 55,
      "error": 2
    },
    {
      "product": "C=COCC(O)CCl",
      "barrier": 345,
      "reaction_energy": 24,
      "error": 2
    },
    {
      "product": "C=COC(CO)CCl",
      "barrier": 347,
      "reaction_energy": 38,
      "error": 2
    },
    {
      "product": "C=C(CCl)OCCO",
      "barrier": 351,
      "reaction_energy": 35,
      "error": 2
    },
    {
      "product": "CCOC(C=O)CCl",
      "barrier": 383,
      "reaction_energy": 10,
      "error": 9
    },
    {
      "product": "C[C@H]1OC[C@H](CCl)O1",
      "barrier": 388,
      "reaction_energy": -36,
      "error": 2
    },
    {
      "product": "C[C@H]1OC[C@@H](CCl)O1",
      "barrier": 413,
      "reaction_energy": -39,
      "error": 2
    }
  ]
}


{
  "reactant": "[SiH3]C1=C(CCl)CCC1",
  "reactions_kj_mol": [
    {
      "product": "C=C1CCCC1=[SiH2].Cl",
      "barrier": 233,
      "reaction_energy": 156,
      "error": 2,
      "type": "loss of hydrogen chloride"
    },
    {
      "product": "C=C1CCC=C1[SiH3].Cl",
      "barrier": 235,
      "reaction_energy": 60,
      "error": 2,
      "type": "loss of hydrogen chloride"
    },
    {
      "product": "[SiH3]C1(CCl)C=CCC1",
      "barrier": 313,
      "reaction_energy": 16,
      "error": 9
    },
    {
      "product": "CC1=C([SiH2]Cl)CCC1",
      "barrier": 326,
      "reaction_energy": -166,
      "error": 2
    }
  ]
}